Calculated reactions (electronic energies, gas phase; relative to the pair in contact; from a machine-learned potential, ±0.8 kcal/mol)

reactant: N#Cc1ccc(C=O)[cH:1]c1.O[O-:2]
product: N#Cc1ccc(C=O)[c-:1]c1.O[OH:2]
bonds: broken C1–H3; formed H3–O2
barrier: 7.0 kcal/mol

reactant: N#Cc1ccc(C=O)c[cH:1]1.O[O-:2]
product: N#CC1=[C:1]=C/C(=C\[O-])C=C1.O[OH:2]
bonds: broken C1–H3; formed H3–O2
barrier: 11.9 kcal/mol